Loss of ketene: 5 computed examples (gas phase, electronic energies; products apart; closed-shell steps only; machine-learned potential, ±0.5 kcal/mol)

reaction energy, barrier in kcal/mol
CO/C=C\C(C)C(C)=O | C/C=C\COC.C=C=O | 33.3 | 79.0
C=C(O)C(=O)C(C)N(C)N | C=C=O.CC(C=O)N(C)N | 23.5 | 77.5
O=C=CC(O)F | C=C=O.O=CF | 5.5 | 55.1
CC(=O)[C@H]1C=C[C@H]1F | C=C=O.FC1C=CC1 | 27.7 | 69.1
C#COCCON | C=C=O.C=CON | -21.0 | 34.1